Lowest calculated barriers found (gas phase, no zero-point energy; relative to separate molecules; products apart, ions in contact; machine-learned potential, ±0.6 kcal/mol)

reaction, barrier, reaction energy (kcal/mol)
Br.CC(=O)NC#N -> CC(O)(Br)NC#N | 21.7 | 3.7
Br.CC(=O)NC#N -> CC(=O)NC(=N)Br | 26.4 | -12.9
Br.CC(=O)NC#N -> CC(=O)Br.N#CN | 30.3 | 5.5
Br.COC(=O)NC(C)=O -> COC(=O)NC(C)(O)Br | 19.4 | -2.6
Br.CC(=O)NC(C)=O -> CC(=O)/[NH+]=C(/C)O.[Br-] | 14.7 | -2.3
Br.CC(=O)NC(C)=O -> Br.C.CC(=O)N=C=O | 61.0 | 18.1